Computed reactions, easiest found (gas phase, electronic energies; reactants and products apart; closed-shell steps only)

reaction, barrier, reaction energy (kJ/mol)
C=C=C=C(CC)NO >> C=C=C/C(CC)=[NH+]\[O-]  82 ± 2  -60 ± 2
C=C=C=C(CC)NO >> C=C=C/C(CC)=N/O  181 ± 2  -101 ± 2
C=C=C=C(CC)NO >> CC#C/C(=C/C)NO  242 ± 2  -39 ± 2
C=C=C=C(CC)NO >> CC#C/C(=C\C)NO  245 ± 2  -49 ± 2
C=C=C=C(CC)NO >> CC#CC1(NO)CC1  307 ± 3  -3 ± 2
CCC(C)(C)/C=C(\C)CO >> CCC(C)(C)CC(C)C=O  273 ± 2  -50 ± 2
CCC(C)(C)/C=C(\C)CO >> C=C(C=C(C)C)CO.CC  322 ± 9  82 ± 2
CCC(C)(C)/C=C(\C)CO >> C.C=C(/C=C(\C)CO)CC  334 ± 9  72 ± 2
CCC(C)(C)/C=C(\C)CO >> C.C=C(/C=C(\C)CC)CO  341 ± 2  70 ± 2
CN(C)CSC(C)(S)C#CO >> CC(S)=C=CO.CN(C)C=S  168 ± 3  -42 ± 3
CN(C)CSC(C)(S)C#CO >> CC(=S)C#CO.CN(C)CS  174 ± 3  53 ± 3
C=CC=C.CC(=O)Oc1ccccc1 >> CC(=O)O[C@@]12C=CC=C[C@@H]1CC=CC2  159 ± 3  -47 ± 3
C=CC=C.CC(=O)Oc1ccccc1 >> C=C/C=C\[C@H]1C=C[C@H](OC(C)=O)C=C1  252 ± 2  38 ± 3
CC(=O)Nc1ccc(C(C)C)cc1 >> C.CC(C)c1ccc(N=C=O)cc1  351 ± 4  66 ± 4
CC(C)/C=C\Cl >> CC1(C)CC1Cl  314 ± 2  25 ± 2
CC(C)/C=C\Cl >> C=CC.C=CCl  354 ± 9  112 ± 2
CC(C)/C=C\Cl >> C=C(Cl)C(C)C  375 ± 2  -8 ± 2
CC(C)/C=C\Cl >> C[C@@H]1C[C@@H]1CCl  380 ± 9  28 ± 2
CS/C=C(\N)C(C)(O)F >> CSC[C@@]1(N)O[C@]1(C)F  173 ± 3  54 ± 3
CS/C=C(\N)C(C)(O)F >> C.CC(O)(F)C(=N)C=S  272 ± 3  82 ± 3
CC1C(N=C=S)=CN1C >> C/C=C(/C=N/C)N=C=S  114 ± 3  -77 ± 3
CC1C(N=C=S)=CN1C >> C/C=C(\C=N\C)N=C=S  134 ± 3  -77 ± 3
CC1C(N=C=S)=CN1C >> C=CN(C)C=C=NC=S  286 ± 3  118 ± 3
CC1C(N=C=S)=CN1C >> C[C@@H]1/C(=N/C=S)[C@H]2CN12  422 ± 3  81 ± 3
Clc1ccc(Oc2ccccc2)cc1 >> Clc1ccc2c(c1)C1C=CCC=C1O2  405 ± 4  68 ± 4
COCc1ccc(C2CO2)cc1 >> COCc1ccc(CC=O)cc1  222 ± 9  -87 ± 2
COCc1ccc(C2CO2)cc1 >> COCc1ccc(C(C)=O)cc1  275 ± 9  -125 ± 2
B.Nc1ccc(-c2ccccc2)cc1 >> BC1C=CCC(c2ccc(N)cc2)=C1  160 ± 4  10 ± 4
B.Nc1ccc(-c2ccccc2)cc1 >> BC1(c2ccc(N)cc2)C=CCC=C1  168 ± 4  16 ± 4
B.Nc1ccc(-c2ccccc2)cc1 >> BC1C=CC=C/C1=C1/C=CC(N)=CC1  229 ± 9  107 ± 4
CC(=O)O.O=C(O)c1ccccc1 >> C=C(O)OC(O)(O)c1ccccc1  199 ± 2  143 ± 2
CC(=O)O.O=C(O)c1ccccc1 >> C=C(O)O[C@@H]1C=CC=C[C@H]1C(=O)O  295 ± 2  211 ± 2